Calculated reaction energies (electronic energies, gas phase; relative to separate molecules; closed-shell steps only; ±0.8 kcal/mol)

reaction, reaction energy (kcal/mol)
C#[N+][O-].CS(=O)(=O)C1=CCC1 >> CS(=O)(=O)[C@]12C=NO[C@H]1CC2  -53.8
C#[N+][O-].CS(=O)(=O)C1=CCC1 >> CS(=O)(=O)C1=CCCON=C1  -49.8
COC(=O)c1cccnc1C(=O)OO >> COC1=C2C=CC=NC2(OO)C(=O)O1  46.4